[R]COP(=O)(OC)OC with silane (addition): calculated barriers for 5 substituents R (electronic energies, gas phase; relative to separate molecules; lowest routes found; ±4 kJ/mol)

R = ethyl: CCCOP(=O)(OC)OC.[SiH4] → CCCO[PH](OC)(OC)O[SiH3]

| R | barrier (kJ/mol) | reaction energy (kJ/mol) |
|---|---|---|
| ethyl | 126 | -1 |
| H | 128 | 9 |
| 4-chlorophenyl | 138 | 2 |
| carboxy | 140 | 8 |
| acetyl | 145 | 18 |